Computed reactant, transition state and product (electronic energies, gas phase; ±0.7 kcal/mol)

C=CS(=O)(=O)CCC#CC → CC1=C2CCS(=O)(=CC1)O2

Start (Å)
C 1.25 0.35 -1.42
C 1.96 -0.37 -0.28
S 1.65 0.32 1.34
O 1.54 1.74 1.20
O 2.64 -0.26 2.21
C 0.10 -0.33 1.85
C -0.92 0.49 2.06
C -0.20 0.11 -1.47
C -1.38 -0.09 -1.50
C -2.82 -0.33 -1.52
H 1.70 0.01 -2.35
H 1.44 1.42 -1.33
H 3.04 -0.27 -0.37
H 1.71 -1.43 -0.23
H 0.09 -1.39 2.03
H -0.82 1.55 1.86
H -1.86 0.12 2.43
H -3.35 0.50 -1.05
H -3.07 -1.24 -0.97
H -3.19 -0.43 -2.53

Saddle point (Å), 59.4 kcal/mol above the start
C 1.19 0.34 -1.51
C 1.89 -0.50 -0.43
S 1.45 0.22 1.19
O 1.09 1.58 0.71
O 2.59 -0.00 2.03
C 0.00 -0.35 1.79
C -1.15 0.41 1.31
C -0.09 0.77 -0.94
C -1.15 0.39 -0.30
C -2.37 -0.23 -0.92
H 0.98 -0.26 -2.40
H 1.80 1.19 -1.80
H 2.97 -0.40 -0.50
H 1.61 -1.55 -0.43
H -0.05 -1.38 2.11
H -1.13 1.46 1.57
H -2.09 -0.03 1.64
H -3.25 0.37 -0.68
H -2.52 -1.22 -0.49
H -2.29 -0.32 -2.00

Product (Å), +29.5 kcal/mol from the start
C 1.06 0.30 -1.51
C 1.83 -0.58 -0.49
S 1.37 0.10 1.19
O 0.92 1.48 0.50
O 2.60 0.07 1.94
C -0.01 -0.25 1.94
C -1.26 0.39 1.35
C 0.10 0.96 -0.56
C -1.09 0.50 -0.15
C -2.08 -0.15 -1.06
H 0.55 -0.29 -2.27
H 1.72 1.01 -1.98
H 2.91 -0.51 -0.57
H 1.52 -1.63 -0.52
H -0.01 -1.08 2.63
H -1.45 1.37 1.80
H -2.13 -0.23 1.57
H -3.05 0.33 -0.97
H -2.21 -1.20 -0.78
H -1.77 -0.10 -2.10

Changing bonds at start, saddle and product (Å; atoms numbered as listed): O4-C8 3.58, 2.18, 1.44; C7-C9 3.64, 1.61, 1.52